Calculated reactions (electronic energies, gas phase; relative to separate molecules; closed-shell steps only; from a machine-learned potential, ±2 kcal/mol)

reactant: C=C(S)C#CCl.C[C@]1(N)N[C@@H]1F
product: C[C@@](S)(C#CCl)[C@]1(F)N[C@]1(C)N
barrier: 56.0 kcal/mol